Easiest reactions found, calculated (gas phase, electronic energies; reactants and products apart; closed-shell steps only; from a machine-learned potential, ±3 kJ/mol)

Start: COC1=C(Cl)N1.O=C=C1CC1
→ COC1(C(=O)C2CC2)N=C1Cl: Ea = 41 kJ/mol   reaction energy -344 kJ/mol

---

Start: C=CCC(C=O)(CCN)NN
→ C[C@H]1C[C@@](C=O)(CCN)N1N: Ea = 300 kJ/mol   reaction energy -9 kJ/mol
→ C=CC/C(=C/CN)NN.C=O: Ea = 321 kJ/mol   reaction energy 107 kJ/mol
→ C=C/C=C(/CCN)NN.C=O: Ea = 346 kJ/mol   reaction energy 93 kJ/mol
→ C=CC/C(C=O)=N\N.CCN: Ea = 451 kJ/mol   reaction energy 13 kJ/mol

---

Start: C#CB(O)C(=O)NC
→ C#CB(O)/C(O)=N\C: Ea = 212 kJ/mol   reaction energy 69 kJ/mol
→ C=C=BO.CN=C=O: Ea = 280 kJ/mol   reaction energy 227 kJ/mol
→ C=C1B(O)O/C1=N\C: Ea = 322 kJ/mol   reaction energy -64 kJ/mol
→ C#CBO.CN=C=O: Ea = 346 kJ/mol   reaction energy 113 kJ/mol
→ CN1C=CB(O)C1=O: Ea = 421 kJ/mol   reaction energy -72 kJ/mol